Calculated barriers (electronic energies, gas phase; relative to separate molecules; closed-shell steps only)

**C=C1/C(=C(/C)C=S)OCC1F**
- CC(=C=S)C1=C(C)C(F)CO1: activation energy 1.45 ± 0.03 eV
- CC1=CS[C@]23C[C@]12OC[C@@H]3F: activation energy 1.83 ± 0.03 eV
- C=C1[C@@H](/C(C)=C/[S-])[O+]=C[C@H]1F: activation energy 3.75 ± 0.09 eV


**CC[C@H]1C(N)=C[SiH2][C@@]1(C)N**
- CCC1=C(N)[CH-][SiH2]C1(C)[NH3+]: activation energy 3.41 ± 0.03 eV
- C.CCC1C(=N)[SiH2]C=C1N: activation energy 3.42 ± 0.09 eV


**C#CC(C)ONP**
- C#CC(C)O[PH2]=N: activation energy 2.03 ± 0.02 eV
- C=C=CC.O=NP: activation energy 2.04 ± 0.02 eV
- C#CC(C)O.N=P: activation energy 2.11 ± 0.02 eV
- C[C@H]1ONP2C[C@@H]12: activation energy 2.56 ± 0.09 eV
- C#CC=C.ONP: activation energy 3.16 ± 0.02 eV


**N#CCl.NC(=S)Cl**
- N=C(Cl)SC(=N)Cl: activation energy 0.52 ± 0.02 eV
- Cl.N#CSC(=N)Cl: activation energy 1.20 ± 0.02 eV
- NC1(Cl)N=C(Cl)S1: activation energy 1.71 ± 0.02 eV